Easiest reactions found, calculated (electronic energies, gas phase; relative to separate molecules; products apart, ions in contact; closed-shell steps only)

product, reaction energy, barrier (kJ/mol)

C=C(C)[C@]1(C)CO[C@@H]1C=S
C/C1=C(/C)CS/C=C/OC1	30 ± 3	90 ± 3  ([3,3] sigmatropic shift)
C=C1C[C@H](S)[C@H]2OC[C@@]12C	-84 ± 3	103 ± 3
C=C(C)/C(C)=C\C=S.C=O	14 ± 3	275 ± 3  (retro-[2+2] cycloaddition)
C=C(C)C(C)(C=C=S)CO	-28 ± 3	291 ± 3

CC[C@@]1(C)[C@@H](C#N)O[C@H]1C
C/C=C(/C)CC.N#CC=O	69 ± 3	257 ± 3  (retro-[2+2] cycloaddition)
CC/C(C)=C\C#N.CC=O	1 ± 3	263 ± 9  (retro-[2+2] cycloaddition)
C=C[C@@](C)(CC)[C@H](O)C#N	-10 ± 3	266 ± 3

C=NC(C)=C=N.O=C(Cl)SCBr
C=N[C@](C)(C#N)[C@@](O)(Cl)SCBr	-105 ± 4	82 ± 4  (addition)
CC1=NCC(Cl)(SCBr)OC1=N	-157 ± 4	90 ± 4  ([4+2] cycloaddition)
C=NC(C)=C=NC(=O)SCBr.Cl	-18 ± 4	99 ± 4
C=NC(C)(C(=N)Cl)C(=O)SCBr	-129 ± 4	101 ± 4
CC1=NCOC(Cl)(SCBr)C1=N	-133 ± 4	109 ± 4  ([4+2] cycloaddition)
C/C(=N/CC(=O)SCBr)C(=N)Cl	-154 ± 4	158 ± 4

C=NC/C=[O+]\COC
C=N/C=C/O/C=[O+]\C.[H][H]	78 ± 2	217 ± 2  (loss of hydrogen)

C[C@H](N)O[C@]1(O)C=NCOC1
CC=N.O.O=C1C=NCOC1	104 ± 3	167 ± 3
CC=N.OC1(O)C=NCOC1	67 ± 3	188 ± 3
CC(N)O.O=C1C=NCOC1	50 ± 3	195 ± 3
C=N[C@@H]1O[C@@]1(CO)O[C@H](C)N	106 ± 3	224 ± 3
C=NCC(O)(CO)OC(C)=N	-19 ± 3	240 ± 3
C=N/C=C(/O)OC(C)N.C=O	130 ± 3	253 ± 3  (retro-[4+2] cycloaddition)
COC/N=C\C(=O)OC(C)N	-5 ± 3	351 ± 3
CC(N)OC1=C=NCOC1.O	235 ± 3	366 ± 3  (loss of water)

O[C@H]1CN2C[C@@H]2S1
O=CCN1CC1S	36 ± 2	208 ± 2
CC1=NCC(O)S1	-133 ± 2	225 ± 9
CN1CC1SC=O	10 ± 2	381 ± 2

BC(C)(C)C(=N)CCC
CCCC1=[NH+][BH-](C)C1C	-86 ± 3	169 ± 3
CCC[BH2-]C(C)(C)C#[NH+]	86 ± 3	189 ± 3  ([1,3] shift of a group)
BC(C)(C)/C(N)=C\CC	21 ± 3	278 ± 3  ([1,3] hydrogen shift)
BC(CC)C(=N)C(C)C	-5 ± 3	284 ± 3
BC(C)(C)C#N.CCC	23 ± 3	406 ± 3

CCC1=CC1S.NC1(Cl)N=C1O
CC[C@]1(N2C(=O)[C@]2(N)Cl)C[C@@H]1S	-214 ± 4	80 ± 4  (addition)
C/C=C1/[C@H](S)[C@H]1N1[C@H](O)[C@@]1(N)Cl	-132 ± 4	154 ± 4  (addition)

O=CC(=S)CC(=O)CO
O=C(/C=C1/SC1O)CO	46 ± 3	171 ± 3
O/C=C1/CC(=S)C(O)O1	26 ± 3	198 ± 3
O/C=C1\CC(=S)C(O)O1	39 ± 3	210 ± 3
OCC12C[C-]3C(O1)[S+]3O2	211 ± 3	214 ± 3
O=C/C(S)=C/C(=O)CO	-14 ± 3	232 ± 3  ([1,3] hydrogen shift)
OCC1(O)C=C([S-])C=[O+]1	109 ± 9	242 ± 3
O=COCC(=O)CC=S	-24 ± 3	316 ± 3
O=CC1=CC(CO)OS1	71 ± 3	318 ± 3

C=C=C(C)COCBr
C=CC(=C)C.O=CBr	-51 ± 2	184 ± 2
C=C1COCC1(C)Br	-116 ± 2	202 ± 3
C=C=C(C)CBr.C=O	48 ± 2	240 ± 3  (loss of formaldehyde)

C=C(C)SC(=N)NS
CC(C)=S.N#CNS	73 ± 2	163 ± 2
C=C(C)S/C(N)=N\S	-11 ± 2	184 ± 2  ([1,3] hydrogen shift)
CC(C)=[S+]C(=N)[N-]S	152 ± 2	189 ± 2  ([1,5] hydrogen shift)
C#CC.NC(=S)NS	87 ± 2	205 ± 2
CC(C)=S.N=C=NS	87 ± 2	212 ± 2
C=C1CC(N)(NS)S1	26 ± 2	220 ± 2
C=C(C)S.N=C=NS	105 ± 2	236 ± 3
CC1(C)SC(=N)N1S	-34 ± 2	261 ± 3
CC1(C)SNC(=N)S1	-75 ± 2	270 ± 3

C#COC(C)NO
C/C=N\O.C=C=O	-109 ± 2	64 ± 2  (loss of ketene)
C/C=N/O.C=C=O	-109 ± 2	65 ± 2  (loss of ketene)